Computed reactions and their energies (gas phase, electronic energies; products apart; closed-shell steps only; machine-learned potential, ±0.5 kcal/mol)

Start: FC(F)CC(=S)S
* FC(F)C=C(S)S, reaction energy 10 kcal/mol  ([1,3] hydrogen shift)
* C=CF.F.S=C=S, reaction energy 17 kcal/mol
* F.F/C=C/C(=S)S, reaction energy 19 kcal/mol  (loss of hydrogen fluoride)
* F.F/C=C\C(=S)S, reaction energy 20 kcal/mol  (loss of hydrogen fluoride)
* FC(F)C=C=S.S, reaction energy 31 kcal/mol  (loss of hydrogen sulfide)
* C=CF.FC(=S)S, reaction energy 33 kcal/mol
* CC(F)F.S=C=S, reaction energy -8 kcal/mol
* FCC(F)C(=S)S, reaction energy 10 kcal/mol

Start: CC(=O)NCC(=S)CCO
* C=C(S)CNC(C)=O.C=O, reaction energy 22 kcal/mol  (loss of formaldehyde)
* C/C(O)=[NH+]/C/C([S-])=C\CO, reaction energy 28 kcal/mol  ([1,6] hydrogen shift)
* CC1=NCC(S)(CCO)O1, reaction energy 4 kcal/mol
* CC(=O)NCC1(S)CCO1, reaction energy 9 kcal/mol
* CC(=O)N/C=C(/S)CCO, reaction energy 2 kcal/mol  ([1,3] hydrogen shift)
* C=CC(=S)CNC(C)=O.O, reaction energy 9 kcal/mol  (loss of water)
* CC(=O)NC/C(S)=C/CO, reaction energy 2 kcal/mol  ([1,3] hydrogen shift)
* C.O=C=NCC(=S)CCO, reaction energy 20 kcal/mol  (loss of methane)
* C=O.CC(=O)NCC(C)=S, reaction energy 18 kcal/mol  (loss of formaldehyde)

Start: CC(=S)C(F)F
* C[C@@]1(F)S[C@H]1F, reaction energy 6 kcal/mol
* C=C(S)C(F)F, reaction energy 3 kcal/mol  ([1,3] hydrogen shift)
* C/C(=C\F)SF, reaction energy 19 kcal/mol  ([1,3] shift of a group)
* CC(S)=C(F)F, reaction energy 7 kcal/mol  ([1,3] hydrogen shift)
* C=C1SC1F.F, reaction energy 29 kcal/mol  (loss of hydrogen fluoride)